Computed reactions and barriers (electronic energies, gas phase; reactants and products apart; ±0.6 kcal/mol)

N[C@:1]12[CH2:2][C@H:3]1[S:4][CH2:5][O:6]2>>N[C:1]([CH:3]=[CH2:2])=[O:6].[S:4]=[CH2:5]
broken C1–C2, C3–S4, C5–O6
ΔE = -1 kcal/mol; barrier 36 kcal/mol

C1[C@H]2SC[O:3][C@@:2]12[NH2:1]>>C1C(SC[OH:3])[C:2]1=[NH:1]
broken N1–H4, C2–O3; formed O3–H4
ΔE = 20 kcal/mol; barrier 67 kcal/mol

N[C@@]12OC[S:3][C@@H:2]1[CH2:1]2>>NC1(OC[SH:3])[CH:1]=[CH:2]1
broken C1–H4, C2–S3; formed S3–H4
ΔE = 38 kcal/mol; barrier 83 kcal/mol

C/C(=C(\Cl)N=[CH2:1])[N:2](N)[SiH3:3]>>CC(/C(Cl)=N\[CH2:1][SiH3:3])=[N:2]\N
broken N2–Si3; formed C1–Si3
ΔE = 2 kcal/mol; barrier 36 kcal/mol

C/[C:2](=C(\Cl)N=[CH2:1])N(N)[SiH3]>>C[C:2]1(N(N)[SiH3])C(Cl)=N[CH2:1]1
formed C1–C2
ΔE = 7 kcal/mol; barrier 44 kcal/mol

C/[C:2](=C(\Cl)N=[CH2:1])N(N)[SiH3:3]>>C[CH:2]1C(Cl)=N[CH2:1][SiH2:3]N1N
broken Si3–H4; formed C1–Si3, C2–H4
ΔE = -19 kcal/mol; barrier 59 kcal/mol

NN([SiH3])/C(=C(/Cl)N=[CH2:1])[CH3:2]>>NN([SiH3])C(/C(Cl)=N/[CH3:1])=[CH2:2]
broken C2–H3; formed C1–H3
ΔE = -7 kcal/mol; barrier 76 kcal/mol

CCC(Br)[BH:1][NH2:2].Cc1co[nH][o:3][n:4]1[OH:5]>>CCC(Br)[BH-:1]([NH3+:2])[O:3]NO/C=C(/C)[N:4]=[O:5]
broken O3–N4, O5–H6; formed B1–O3, N2–H6
ΔE = -40 kcal/mol; barrier 5 kcal/mol

BC(C(Cl)=[CH2:4])=[O:3].CC1C[C:1](C)=[CH:2]1>>BC1=C(Cl)[CH2:4][C@@H:2]2[C@@H](C)C[C@:1]2(C)[O:3]1
formed C1–O3, C2–C4
ΔE = -40 kcal/mol; barrier 18 kcal/mol

BC(C(Cl)=[CH2:4])=[O:3].CC1C[C:1](C)=[CH:2]1>>BC1=C(Cl)[CH2:4][C@@:1]2(C)C[C@H](C)[C@H:2]2[O:3]1
formed C1–C4, C2–O3
ΔE = -39 kcal/mol; barrier 20 kcal/mol

BC(C(Cl)=[CH2:4])=[O:3].CC1C[C:1](C)=[CH:2]1>>BC1=C(Cl)[CH2:4][C@H:2]2[C@@H](C)C[C@@:1]2(C)[O:3]1
formed C1–O3, C2–C4
ΔE = -40 kcal/mol; barrier 20 kcal/mol